Lowest calculated barriers found (electronic energies, gas phase; reactants and products apart; closed-shell steps only)

**C=C1C=C(S)O1.S/C=N\CCCl**
1. C=C1CC(S)(S/C=N\CCCl)O1; barrier 110 ± 4 kJ/mol, ΔE -127 ± 4 kJ/mol
2. C[C@@]1([C@H](S)/N=C/CCl)C=C(S)O1; barrier 150 ± 4 kJ/mol, ΔE -110 ± 4 kJ/mol
3. CC1=CC(S)(S/C=N\CCCl)O1; barrier 156 ± 4 kJ/mol, ΔE -115 ± 4 kJ/mol
4. C=C1OC(=S)C1N(CS)CCCl; barrier 158 ± 4 kJ/mol, ΔE -121 ± 4 kJ/mol

* * *

**N=C1C=NCO1**
1. C=NC1NC1=O; barrier 239 ± 2 kJ/mol, ΔE +156 ± 2 kJ/mol
2. [NH-]c1c[nH+]co1; barrier 273 ± 2 kJ/mol, ΔE +114 ± 2 kJ/mol
3. [CH]/N=C\C(=N)O; barrier 274 ± 2 kJ/mol, ΔE +162 ± 2 kJ/mol
4. N#C/C=N\CO; barrier 311 ± 2 kJ/mol, ΔE +59 ± 2 kJ/mol
5. [C-]#[N+]COC=N; barrier 360 ± 2 kJ/mol, ΔE +111 ± 2 kJ/mol
6. Nc1cnco1; barrier 390 ± 2 kJ/mol, ΔE -20 ± 2 kJ/mol

* * *

**[O+]#CN(CC1CC1)[B-](F)(F)F**
1. C=CCC[O+]=C=N[B-](F)(F)F; barrier 245 ± 3 kJ/mol, ΔE +85 ± 3 kJ/mol
2. O=C/[N+](=C\C1CC1)[B-](F)(F)F; barrier 323 ± 3 kJ/mol, ΔE +7 ± 3 kJ/mol
3. C=CC1C[N+]1(C=O)[B-](F)(F)F; barrier 344 ± 3 kJ/mol, ΔE +47 ± 3 kJ/mol
4. OC1=[N+]([B-](F)(F)F)C1C1CC1; barrier 425 ± 3 kJ/mol, ΔE +143 ± 3 kJ/mol

* * *

**O=NC(=S)SS.O=Nc1n[nH]o[nH]o1**
1. O=NC(=S)SSO/N=c1\[nH][nH]o[nH]o1; barrier 52 ± 4 kJ/mol, ΔE -75 ± 4 kJ/mol

* * *

**F[C@@H]1CCC2=CS[C@H]2N1**
1. FC1CCC(C=S)=CN1; barrier 26 ± 3 kJ/mol, ΔE -102 ± 3 kJ/mol
2. C1=NC2SC=C2CC1.F; barrier 165 ± 3 kJ/mol, ΔE +41 ± 3 kJ/mol
3. N=C(F)CCC1=CSC1; barrier 274 ± 3 kJ/mol, ΔE -11 ± 3 kJ/mol

* * *

**C=NC(OC)P(O)CF**
1. COC1NCOP1CF; barrier 145 ± 3 kJ/mol, ΔE -35 ± 3 kJ/mol
2. CO/C=[N+](/C)P([O-])CF; barrier 172 ± 3 kJ/mol, ΔE -12 ± 3 kJ/mol
3. C/N=C/P(O)CF.C=O; barrier 196 ± 3 kJ/mol, ΔE +32 ± 3 kJ/mol
4. C/N=C\OC.O/P=C\F; barrier 209 ± 3 kJ/mol, ΔE +72 ± 3 kJ/mol
5. C=NC(OC)P(=C)(O)F; barrier 238 ± 3 kJ/mol, ΔE -56 ± 3 kJ/mol
6. C=NCOC.O=PCF; barrier 333 ± 3 kJ/mol, ΔE +100 ± 3 kJ/mol